Reactions found by calculation (gas phase, electronic energies; products apart; closed-shell steps only; from a machine-learned potential)

CC[C@]1([O:1][CH2:2][SH:3])PNO[C@@H]1Cl → CC[C@]1([OH:1])PNO[C@@H]1Cl.[CH2:2]=[S:3] (fragmentation): broken O1–C2, S3–H4; formed O1–H4; reaction energy 13.3 ± 0.8 kcal/mol; Ea = 43.2 ± 0.8 kcal/mol

CC[C@@]1(OCS)[C@@H](Cl)[O:3][NH:2][PH:1]1 → CC[C@@](OCS)([C@@H](Cl)[OH:3])[P:1]=[NH:2] (rearrangement): broken P1–H4, N2–O3; formed O3–H4; reaction energy -28.8 ± 0.8 kcal/mol; Ea = 58.2 ± 0.8 kcal/mol

CC[C@@:1]1([O:2]CS)[C@@H](Cl)ON[PH:3]1 → CC[C@@H:1]1[C@@H](Cl)ON[P:3]1[O:2]CS (rearrangement): broken C1–O2, P3–H4; formed C1–H4, O2–P3; reaction energy -33.0 ± 0.8 kcal/mol; Ea = 59.0 ± 0.8 kcal/mol

C[CH2:1][C@:2]1([O:3]CS)PNO[C@@H]1Cl → C/[CH:1]=[C:2]1/PNOC1Cl.SC[OH:3] (fragmentation): broken C1–H4, C2–O3; formed O3–H4; reaction energy 5.9 ± 0.8 kcal/mol; Ea = 64.5 ± 0.8 kcal/mol

CC[C@@:1]1([O:2][CH2:3]S)[C@@H](Cl)ON[PH:4]1 → CC[C:1](C(Cl)ON[PH:4][CH2:3]S)=[O:2] (rearrangement): broken C1–P4, O2–C3; formed C3–P4; reaction energy -6.8 ± 0.8 kcal/mol; Ea = 76.6 ± 0.8 kcal/mol

CO[CH2:4][CH2:3][CH:2]=C=[CH:1]C → CO[CH:4]=[CH2:3].C[CH2:1]C#[CH:2] (fragmentation): broken C2–C3, C4–H5; formed C1–H5; reaction energy 21.4 ± 0.3 kcal/mol; Ea = 56.4 ± 0.3 kcal/mol

C[CH:1]=[C:2]=[CH:3]CCO[CH3:4] → C1C[CH2:3][CH2:4]O1.C[C:1]#[CH:2] (fragmentation): broken C1–H5, C2–C3, C4–H6; formed C2–H5, C3–C4, C3–H6; reaction energy 6.9 ± 0.3 kcal/mol; Ea = 94.5 ± 0.3 kcal/mol

NPC1=C(Cl)[CH2:1][NH:2]1 → NPC(C(Cl)=[CH2:1])=[NH:2] (ring opening): broken C1–N2; reaction energy -20.4 ± 0.5 kcal/mol; Ea = 29.3 ± 0.5 kcal/mol

Cl[C:3]1=[C:2](P[NH2:1])NC1 → Cl[C@H:3]1CN[C@@:2]12P[NH:1]2 (rearrangement): broken N1–H4; formed N1–C2, C3–H4; reaction energy 5.2 ± 0.5 kcal/mol; Ea = 58.8 ± 0.5 kcal/mol

ClC1=C([PH:2][NH2:1])N[CH2:3]1 → ClC1=[CH:3]NC1=[PH:2].[NH3:1] (loss of ammonia): broken N1–P2, C3–H4; formed N1–H4; reaction energy 35.3 ± 0.5 kcal/mol; Ea = 60.8 ± 0.5 kcal/mol

CCC(CC)/[CH:1]=C(/C)[OH:2] → CCC(CC)[CH2:1]C(C)=[O:2] ([1,3] hydrogen shift): broken O2–H3; formed C1–H3; reaction energy -8.7 ± 0.4 kcal/mol; Ea = 62.4 ± 0.4 kcal/mol

CC[CH:1](/C=C(/C)[OH:2])[CH2:3]C → CC/[CH:1]=C/C(C)=[O:2].C[CH3:3] (loss of ethane): broken C1–C3, O2–H4; formed C3–H4; reaction energy 10.8 ± 0.4 kcal/mol; Ea = 62.8 ± 0.4 kcal/mol

CC[CH:1](/C=C(/C)[OH:2])[CH2:3]C → CC/[CH:1]=C\C(C)=[O:2].C[CH3:3] (loss of ethane): broken C1–C3, O2–H4; formed C3–H4; reaction energy 13.1 ± 0.4 kcal/mol; Ea = 70.8 ± 0.4 kcal/mol

CCC(/C=[C:1](/[CH3:2])[OH:3])CC → CCC(C=[C:1]=[CH2:2])CC.[OH2:3] (loss of water): broken C1–O3, C2–H4; formed O3–H4; reaction energy 30.8 ± 0.4 kcal/mol; Ea = 85.5 ± 0.4 kcal/mol

CCC(/C=[C:1](/[CH3:2])[OH:3])CC → CCC(C=[C:1]=[O:3])CC.[CH4:2] (loss of methane): broken C1–C2, O3–H4; formed C2–H4; reaction energy 17.0 ± 0.4 kcal/mol; Ea = 92.1 ± 0.4 kcal/mol

CCC(C[CH3:1])/[CH:2]=[C:3](/C)O → CC[C@H]1C[CH2:1][C@@:3](C)(O)[CH2:2]1 (rearrangement): broken C1–H4; formed C1–C3, C2–H4; reaction energy -11.9 ± 0.4 kcal/mol; Ea = 106.0 ± 0.4 kcal/mol

CN[CH:1]1C=C[CH2:2]1 → CN/[CH:1]=C/C=[CH2:2] (ring opening): broken C1–C2; reaction energy -17.0 ± 0.4 kcal/mol; Ea = 23.6 ± 0.4 kcal/mol

CN[CH:1]1C=C[CH2:2]1 → CN/[CH:1]=C\C=[CH2:2] (ring opening): broken C1–C2; reaction energy -14.8 ± 0.4 kcal/mol; Ea = 41.6 ± 0.5 kcal/mol

C1=[CH:4]C[CH:3]1[NH:2][CH3:1] → C1=[CH:3]C[CH2:4]1.[CH2:1]=[NH:2] (fragmentation): broken C1–H5, N2–C3; formed C4–H5; reaction energy 17.7 ± 0.4 kcal/mol; Ea = 52.0 ± 0.4 kcal/mol

C[NH:1][CH:2]1CC=[CH:3]1 → C/[N:1]=[CH:2]/CC=[CH2:3] (rearrangement): broken N1–H4, C2–C3; formed C3–H4; reaction energy -14.7 ± 0.4 kcal/mol; Ea = 60.7 ± 0.5 kcal/mol

C[NH:1]C1C[CH:3]=[CH:2]1 → C[N:1]1[C@H]2C[CH2:3][C@H:2]21 (rearrangement): broken N1–H4; formed N1–C2, C3–H4; reaction energy 8.8 ± 0.4 kcal/mol; Ea = 77.5 ± 0.5 kcal/mol

CC[P:1]1CC[N:2](N)[C:3]1=O → CC[P:1]1CC[N:2]1N.[O+]#[C-:3] (loss of carbon monoxide): broken P1–C3, N2–C3; formed P1–N2; reaction energy 31.4 ± 0.6 kcal/mol; Ea = 71.9 ± 0.7 kcal/mol

CCP1C[CH2:1]N([NH2:2])C1=O → CCP1C[CH-:1]N([NH3+:2])C1=O ([1,3] hydrogen shift): broken C1–H3; formed N2–H3; reaction energy 72.8 ± 0.7 kcal/mol; Ea = 74.4 ± 0.6 kcal/mol

CCP1C[CH2:1][N:2](N)[C:3]1=O → CCP(C/[CH:1]=[N:2]/N)[CH:3]=O (rearrangement): broken C1–H4, N2–C3; formed C3–H4; reaction energy 27.4 ± 0.6 kcal/mol; Ea = 84.9 ± 0.7 kcal/mol

COC(C)/[N:2]=C/[NH:1]C → COC(C)[NH:2]/C=[N:1]/C ([1,3] hydrogen shift): broken N1–H3; formed N2–H3; reaction energy 0.3 ± 0.6 kcal/mol; Ea = 47.8 ± 0.6 kcal/mol

CN/[CH:1]=N/[CH:2](C)[O:3][CH3:4] → CN[CH2:1]/N=[CH:2]/C.[O:3]=[CH2:4] (loss of formaldehyde): broken C2–O3, C4–H5; formed C1–H5; reaction energy 24.9 ± 0.6 kcal/mol; Ea = 52.5 ± 0.6 kcal/mol

CN/[CH:1]=N/[CH:2](C)[O:3]C → CN[C:1]#[N+][CH-:2]C.C[OH:3] (loss of methanol): broken C1–H4, C2–O3; formed O3–H4; reaction energy 46.0 ± 0.6 kcal/mol; Ea = 60.3 ± 0.6 kcal/mol

COC(C)/[N:3]=C/[NH:2][CH3:1] → COC(C)[N:3](C=[NH:2])[CH3:1] ([1,3] shift of a group): broken C1–N2; formed C1–N3; reaction energy -1.3 ± 0.6 kcal/mol; Ea = 75.3 ± 0.6 kcal/mol

CN/C=N/[CH:1](C)[O:2][CH3:3] → CN/C=N/[C:1](C)=[O:2].[CH4:3] (loss of methane): broken C1–H4, O2–C3; formed C3–H4; reaction energy -14.4 ± 0.6 kcal/mol; Ea = 100.6 ± 2.1 kcal/mol

CC(CO)[O:1][C:2](=O)[SiH2:3]F → CC(CO)[O:1][SiH2:3]F.[O+]#[C-:2] (loss of carbon monoxide): broken O1–C2, C2–Si3; formed O1–Si3; reaction energy -17.4 ± 0.6 kcal/mol; Ea = 32.6 ± 0.6 kcal/mol

CC(C[OH:1])O[C:2]([SiH2]F)=[O:3] → C[C@@H]1C[O:1][C@@:2]([SiH2]F)([OH:3])O1 (rearrangement): broken O1–H4; formed O1–C2, O3–H4; reaction energy 7.7 ± 0.7 kcal/mol; Ea = 44.1 ± 0.6 kcal/mol

C[CH:1]([CH2:2]O)[O:3]C([SiH2]F)=[O:4] → C/[CH:1]=[CH:2]\O.F[SiH2]C(=[O:3])[OH:4] (fragmentation): broken C1–O3, C2–H5; formed O4–H5; reaction energy 14.9 ± 0.6 kcal/mol; Ea = 54.2 ± 0.6 kcal/mol

OC[CH:2]([CH3:1])[O:3]C([SiH2]F)=[O:4] → F[SiH2]C(=[O:3])[OH:4].OC[CH:2]=[CH2:1] (fragmentation): broken C1–H5, C2–O3; formed O4–H5; reaction energy 20.6 ± 0.6 kcal/mol; Ea = 54.4 ± 0.6 kcal/mol

CC(CO)OC(=[O:1])[SiH2:2]F → CC(CO)O/C([OH:1])=[SiH:2]\F ([1,3] hydrogen shift): broken Si2–H3; formed O1–H3; reaction energy 46.3 ± 0.7 kcal/mol; Ea = 64.0 ± 0.6 kcal/mol

C[CH:1]([CH2:2]O)[O:3]C(=O)[SiH2]F → C/[CH:1]=[CH:2]/O.O=C([SiH2]F)[OH:3] (fragmentation): broken C1–O3, C2–H4; formed O3–H4; reaction energy 15.1 ± 0.6 kcal/mol; Ea = 67.5 ± 0.6 kcal/mol